Calculated start, saddle point and product (electronic energies, gas phase; ±0.6 kcal/mol)

C[C@@H]([SiH3])[C@H]1CC(=O)C1=C=O → C=CC(C)[SiH3].O=C=C=C=O (retro-[2+2] cycloaddition)

20
reactant, positions in Å
C -1.2 1.1 -1.5
C -0.7 0.6 -0.1
Si -2.1 -0.1 0.9
C 0.4 -0.4 -0.3
C 1.7 0.1 -0.9
C 2.5 -0.3 0.3
O 3.6 -0.2 0.7
C 1.2 -0.8 1.0
C 1.1 -1.3 2.1
O 0.9 -1.8 3.2
H -2.0 1.8 -1.4
H -0.4 1.5 -2.1
H -1.7 0.2 -2.0
H -0.3 1.5 0.4
H -3.1 1.0 1.1
H -2.7 -1.2 0.2
H -1.6 -0.5 2.3
H 0.0 -1.3 -0.8
H 1.7 1.2 -1.1
H 2.1 -0.4 -1.8

20
transition state, 53.6 kcal/mol above the reactant
C -1.5 1.2 -1.6
C -0.6 0.9 -0.4
Si -1.7 0.1 0.9
C 0.4 -0.1 -0.9
C 1.8 0.2 -0.9
C 2.2 -0.7 0.7
O 3.3 -0.5 1.0
C 1.0 -1.2 1.2
C 0.9 -1.9 2.4
O 0.6 -2.4 3.3
H -2.2 2.0 -1.3
H -0.9 1.7 -2.4
H -2.0 0.4 -2.0
H -0.1 1.8 0.0
H -3.0 0.8 0.9
H -2.0 -1.3 0.6
H -1.2 0.2 2.3
H 0.1 -1.0 -1.3
H 2.1 1.2 -0.7
H 2.4 -0.4 -1.5

20
product, 11.2 kcal/mol relative to the reactant
C -1.8 1.2 -1.8
C -0.7 1.1 -0.7
Si -1.4 0.4 0.9
C 0.5 0.2 -1.2
C 1.8 0.5 -1.1
C 2.6 -1.4 1.7
O 3.5 -0.7 1.4
C 1.6 -2.2 2.0
C 0.5 -2.4 2.6
O -0.5 -2.7 3.0
H -2.6 1.8 -1.5
H -1.4 1.6 -2.7
H -2.2 0.2 -2.0
H -0.3 2.1 -0.5
H -2.6 1.1 1.3
H -1.8 -1.0 0.7
H -0.4 0.4 2.0
H 0.2 -0.8 -1.6
H 2.1 1.4 -0.7
H 2.5 -0.2 -1.4

Bond lengths, start to saddle to product (Å; atoms in order): C4–C8 1.53, 2.46, 4.13; C5–C6 1.53, 1.80, 3.45


NCC(=C=S)C(O)(O)O → [NH3+]C/C(C(O)=S)=C(\[O-])O

16
reactant, positions in Å
N -0.4 -0.4 -1.9
C -0.7 0.8 -1.0
C -0.5 0.3 0.4
C -1.5 0.4 1.3
S -2.7 0.4 2.3
C 0.9 -0.2 0.9
O 0.9 -0.5 2.2
O 1.2 -1.3 0.1
O 1.7 0.9 0.6
H -1.2 -1.0 -1.9
H -0.3 -0.1 -2.8
H 0.0 1.5 -1.2
H -1.7 1.2 -1.1
H 0.8 -1.5 2.2
H 0.9 -1.2 -0.8
H 2.6 0.6 0.9

16
transition state, 31.5 kcal/mol above the reactant
N -0.6 -0.5 -1.7
C -0.7 0.9 -1.1
C -0.3 0.7 0.3
C -1.0 0.2 1.4
S -2.5 -0.1 2.0
C 1.1 0.1 0.7
O 0.3 -0.4 2.1
O 1.5 -1.0 -0.0
O 2.1 0.9 1.0
H -1.4 -1.0 -1.4
H -0.7 -0.4 -2.7
H -0.0 1.5 -1.6
H -1.7 1.3 -1.1
H 0.2 -1.3 2.2
H 0.8 -1.1 -0.7
H 2.9 0.4 1.0

16
product, -19.8 kcal/mol relative to the reactant
N -1.2 -0.7 -1.5
C -0.5 0.6 -1.0
C 0.2 0.3 0.2
C -0.5 -0.1 1.3
S -2.2 -0.4 1.3
C 1.7 0.4 0.1
O 0.1 -0.2 2.5
O 2.3 0.6 -0.9
O 2.4 0.3 1.3
H -1.8 -0.9 -0.7
H -1.7 -0.6 -2.3
H 0.2 0.9 -1.8
H -1.3 1.3 -0.9
H -0.6 -0.5 3.1
H -0.5 -1.4 -1.6
H 3.3 0.4 1.1

Bond lengths, start to saddle to product (Å; atoms in order): C6–O7 1.39, 1.72, 2.93; O8–H15 0.98, 1.00, 3.50; N1–H15 1.89, 1.84, 1.02; C4–O7 2.73, 1.60, 1.34


C=[O+]Cc1ccc(OC)cc1 → COC1=CC2COCC2=C[CH+]1 (ring closure (ring of 5))

22
reactant, positions in Å
C -0.5 -1.1 3.1
O -1.3 -0.3 3.2
C -1.8 0.6 2.0
C -1.0 0.4 0.8
C -1.5 -0.6 -0.1
C -0.7 -0.9 -1.3
C 0.5 -0.2 -1.5
O 1.1 -0.5 -2.7
C 2.3 0.1 -3.0
C 0.9 0.8 -0.6
C 0.1 1.1 0.5
H 0.0 -1.3 2.1
H -0.2 -1.7 3.9
H -2.8 0.4 1.9
H -1.6 1.6 2.4
H -2.4 -1.2 0.0
H -1.0 -1.7 -2.0
H 2.1 1.2 -3.1
H 3.1 -0.0 -2.2
H 2.6 -0.3 -3.9
H 1.8 1.4 -0.8
H 0.5 1.8 1.2

22
transition state, 17.4 kcal/mol above the reactant
C -0.2 0.6 -2.7
O 0.8 -0.1 -3.2
C 1.2 -1.2 -2.3
C 0.9 -0.6 -1.0
C 0.8 0.8 -0.9
C 0.1 1.4 0.3
C -0.3 0.6 1.3
O -0.9 1.2 2.3
C -1.4 0.4 3.4
C -0.2 -0.8 1.2
C 0.4 -1.4 0.1
H -1.0 0.0 -2.3
H -0.4 1.6 -3.1
H 0.6 -2.0 -2.6
H 2.2 -1.4 -2.5
H 1.4 1.4 -1.4
H 0.1 2.4 0.4
H -0.6 -0.1 3.9
H -1.8 1.1 4.1
H -2.2 -0.3 3.1
H -0.5 -1.5 2.0
H 0.5 -2.5 0.0

22
product, 7.6 kcal/mol relative to the reactant
C 0.0 0.9 -2.5
O 0.9 0.0 -3.2
C 1.0 -1.2 -2.5
C 0.7 -0.7 -1.0
C 0.4 0.7 -1.1
C -0.3 1.3 0.1
C -0.4 0.5 1.2
O -1.0 1.1 2.3
C -1.2 0.3 3.5
C 0.0 -0.9 1.2
C 0.6 -1.5 0.1
H -1.0 0.6 -2.7
H 0.2 1.9 -2.9
H 0.2 -1.9 -2.8
H 1.9 -1.6 -2.6
H 1.4 1.1 -1.0
H -0.6 2.3 0.1
H -0.3 -0.0 3.9
H -1.7 1.0 4.2
H -1.9 -0.5 3.3
H -0.1 -1.4 2.1
H 0.8 -2.5 0.2

Changing bonds at start, saddle and product (Å; atoms numbered as listed): C1–C5 3.40, 2.10, 1.55